Addition, calculated reaction energy and barrier (electronic energies, gas phase; relative to separate molecules; closed-shell steps only)

(reaction energy, barrier; kcal/mol)
C#CC=C.S>>CC=C=CS  -21.3 ± 0.3  45.0 ± 0.3
C=CS.c1cc[nH]c1>>S=CCC1C=CNC1  0.1 ± 0.6  30.5 ± 0.6
C=Cc1ccc(C(F)(F)F)cc1.S>>C=CC1(S)C=CC(C(F)(F)F)=CC1  16.4 ± 0.9  57.4 ± 2.2
C=COC.O=CO>>CO/C=C\C(O)O  1.9 ± 0.3  74.1 ± 0.3
C=Cc1ccc(N)cc1.c1c[nH]cn1>>C[C@@H](c1ccc(N)cc1)[C@@H]1C=NC=N1  -8.0 ± 1.0  43.2 ± 1.0
C=CC=C.C=Cc1ccc(C)cc1>>C=C=CCC1CC(C=C)=CC=C1C  18.8 ± 0.5  61.7 ± 0.5
C=C=C/C=C/N.NOC(N)F>>C=C[C@@H](/C=C/N)N[C@H](F)ON  -23.5 ± 0.8  55.7 ± 0.8
C=CCOC.c1ccncc1>>C=C(COC)N1C=CCC=C1  7.2 ± 0.8  78.7 ± 0.8
C=Cc1ccco1.c1cc[nH]c1>>C1=CC(CCc2ccco2)C=N1  -4.1 ± 0.8  52.2 ± 0.8
C=CCF.CS>>CSC(C)CF  -26.0 ± 0.4  44.9 ± 0.5
C=CC1CCC1.C=[N+]=[N-]>>C=NNC(=C)C1CCC1  -21.1 ± 0.6  59.4 ± 0.6
C=CC(=O)O.S>>OC(O)=CCS  2.5 ± 0.4  26.9 ± 0.5
C=COc1ccccc1.Cl>>C=COC1(Cl)C=CC=CC1  14.7 ± 0.7  37.9 ± 0.7
Br.C#CCC=C>>C#CCC(C)Br  -23.8 ± 0.4  32.9 ± 0.4
C=CCc1ccccc1.NO>>C=CCC1=CC(NO)CC=C1  13.5 ± 0.8  69.5 ± 0.8
C=CCc1ccccc1.C=CO>>C=CCC1=CCC(CC=O)C=C1  2.5 ± 0.5  46.6 ± 0.5
C=Cc1cccs1.CN>>CNC/C=C1\CC=CS1  3.7 ± 0.6  38.6 ± 0.7
C=Cc1ccncc1.F>>C=CC1=CC=NCC1F  17.7 ± 0.6  66.0 ± 0.6
BO.C=CCC#N>>BOC(C)CC#N  -17.8 ± 0.5  53.1 ± 0.5
C=CCC.c1ccncc1>>C/C=C/CC1C=CN=CC1  7.0 ± 0.7  50.9 ± 0.7
C=C.C=COC>>C=CC(C)OC  -24.0 ± 0.2  58.7 ± 2.0
C=Cc1ccc(Cl)cc1.O>>OCCc1ccc(Cl)cc1  -10.7 ± 0.7  58.2 ± 0.7
C=CCC=C.C=CO>>C=CCC(C)OC=C  -18.2 ± 0.3  49.1 ± 0.3
C=CCCO.C=CN(C)C>>CN(C)CCC/C=C\CO  -18.4 ± 0.7  38.5 ± 0.7
C=CF.c1ccoc1>>F/C=C\C1C=CCO1  -3.1 ± 0.6  54.2 ± 0.6